Isomers, calculated energies in kJ/mol (gas phase, electronic energies; best shapes found; ±3 kJ/mol)

| isomer | energy |
|---|---|
| C=C(Cl)/N=C(/Br)C#N | 0 |
| ClC1=NC(Br)=C=NC1 | 172 |
| ClC1=N[C]C(Br)=NC1 | 176 |
| ClC1=NC(Br)C#[N+][CH-]1 | 178 |

| isomer | energy |
|---|---|
| C=C(NC)C(=O)/C(Br)=C/CC | 0 |
| CC/C=C(\Br)C(=O)/C(C)=N\C | 8 |
| C=C(NC)/C(O)=C(\Br)C1CC1 | 88 |
| CC/C=C(Br)/C(O)=C1\CN1C | 152 |

| isomer | energy |
|---|---|
| C=C=C1C(=S)CB(N)C1Cl | 0 |
| C=C1SB(N)CC2=C1C2Cl | 14 |
| C=C=CC(Cl)C1=CB(N)S1 | 37 |
| NB1CC#CC(Cl)C(=S)C1 | 61 |
| C=C=C1[C@H](Cl)[C@@]12CB(N)S2 | 90 |
| C=C=C1[C@H](Cl)[C@@]1(S)CB=N | 217 |

| isomer | energy |
|---|---|
| C=C(C)/C(=C\C)C(N)SC | 0 |
| C=CC(=C(C)C)C(N)SC | 10 |
| CS[C@H](N)C1=C(C)C[C@@H]1C | 22 |
| C=C(C)C1(C(N)SC)CC1 | 37 |